Calculated reactions (gas phase, no zero-point energy; closed-shell steps only; machine-learned potential)

reactant: CC(=O)CCC#CC(N)=O
product: CC(=O)CCC#CC(=N)O
barrier: 46.5 ± 0.7 kcal/mol

reactant: CC(=O)CCC#CC(N)=O
product: CC12CCC(=C=C(N)O1)O2
barrier: 54.0 ± 0.7 kcal/mol

reactant: CC(=O)CCC#CC(N)=O
product: C/C(O)=C/CC#CC(N)=O
barrier: 72.3 ± 0.7 kcal/mol

reactant: CC(=O)CCC#CC(N)=O
product: C#CCCC(C)=O.N=C=O
barrier: 72.4 ± 0.7 kcal/mol

reactant: CC(=O)CCC#CC(N)=O
product: CC1(O)CC=C=C1C(N)=O
barrier: 77.6 ± 0.7 kcal/mol

* * *

reactant: CCC#CCC1CO1
product: C=C=C(CC)CC=O
barrier: 55.1 ± 0.3 kcal/mol

reactant: CCC#CCC1CO1
product: CCC#C/C=C/CO
barrier: 59.5 ± 0.3 kcal/mol

reactant: CCC#CCC1CO1
product: CCC#C/C=C\CO
barrier: 60.3 ± 0.3 kcal/mol

reactant: CCC#CCC1CO1
product: CCC#CCCC=O
barrier: 60.9 ± 2.0 kcal/mol

reactant: CCC#CCC1CO1
product: C=C=C(CC)OC=C
barrier: 61.2 ± 0.4 kcal/mol

reactant: CCC#CCC1CO1
product: CCC#CCC(C)=O
barrier: 61.7 ± 2.0 kcal/mol

* * *

reactant: CP(C)CC#Cc1cccs1
product: CP(C)C=C=C=C1CC=CS1
barrier: 76.5 ± 0.8 kcal/mol

* * *

reactant: FCCC#CC1CCC1
product: C=CC#CC1CCC1.F
barrier: 62.1 ± 0.6 kcal/mol

reactant: FCCC#CC1CCC1
product: CC/C=C/C#CCCF
barrier: 71.7 ± 2.1 kcal/mol

reactant: FCCC#CC1CCC1
product: C=C(C#CCCF)CC
barrier: 82.5 ± 2.1 kcal/mol

* * *

reactant: COC(=O)CC#COC(F)(F)F
product: COc1ccc(OC(F)(F)F)o1
barrier: 64.9 ± 0.8 kcal/mol

reactant: COC(=O)CC#COC(F)(F)F
product: CO/C(O)=C\C#COC(F)(F)F
barrier: 67.2 ± 0.8 kcal/mol

reactant: COC(=O)CC#COC(F)(F)F
product: CO/C(O)=C/C#COC(F)(F)F
barrier: 70.1 ± 0.8 kcal/mol

reactant: COC(=O)CC#COC(F)(F)F
product: COC1C=C=C(OC(F)(F)F)O1
barrier: 73.5 ± 0.8 kcal/mol

reactant: COC(=O)CC#COC(F)(F)F
product: COC(=O)CC#CF.O=C(F)F
barrier: 85.9 ± 0.9 kcal/mol

* * *

reactant: C[Si](C)(C)C#CCC(N)=O
product: C[Si](C)(C)C#CCC(=N)O
barrier: 50.2 ± 0.7 kcal/mol

reactant: C[Si](C)(C)C#CCC(N)=O
product: C=C=C[Si](C)(C)C.N=C=O
barrier: 60.4 ± 0.7 kcal/mol

reactant: C[Si](C)(C)C#CCC(N)=O
product: C[Si](C)(C)C#C/C=C(\N)O
barrier: 60.9 ± 0.7 kcal/mol

reactant: C[Si](C)(C)C#CCC(N)=O
product: CC#C[Si](C)(C)C.N=C=O
barrier: 86.5 ± 0.7 kcal/mol

reactant: C[Si](C)(C)C#CCC(N)=O
product: C[Si]1(C)C/C1=C/CC(N)=O
barrier: 91.3 ± 2.1 kcal/mol

* * *

reactant: C#CCCC#N
product: C=C=CN=C=C
barrier: 55.2 ± 0.4 kcal/mol

reactant: C#CCCC#N
product: C=C=CC1=NC1
barrier: 72.2 ± 0.5 kcal/mol

reactant: C#CCCC#N
product: C#CCC1C=N1
barrier: 89.5 ± 2.0 kcal/mol

reactant: C#CCCC#N
product: N=C1C#CCC1
barrier: 92.3 ± 0.4 kcal/mol

reactant: C#CCCC#N
product: C#CCC=C=N
barrier: 93.6 ± 0.4 kcal/mol

reactant: C#CCCC#N
product: C=C=NC1=CC1
barrier: 96.2 ± 0.5 kcal/mol

reactant: C#CCCC#N
product: C=C1CC1C#N
barrier: 97.4 ± 0.4 kcal/mol

reactant: C#CCCC#N
product: [C-]#[N+]/C=C\C=C
barrier: 97.5 ± 0.4 kcal/mol

reactant: C#CCCC#N
product: C#C/C=N\C=C
barrier: 98.7 ± 0.5 kcal/mol

reactant: C#CCCC#N
product: C1=CCC=CN=1
barrier: 106.9 ± 2.1 kcal/mol

reactant: C#CCCC#N
product: C#CC1CC1=N
barrier: 108.9 ± 0.4 kcal/mol

reactant: C#CCCC#N
product: [C-]#[N+]C(C)C#C
barrier: 116.4 ± 0.4 kcal/mol

* * *

reactant: CC#CC#CCC
product: CC=C=C=C=CC
barrier: 81.3 ± 0.3 kcal/mol

reactant: CC#CC#CCC
product: CC#CC=C1CC1
barrier: 88.6 ± 0.4 kcal/mol

reactant: CC#CC#CCC
product: CC=C=C=C1CC1
barrier: 89.5 ± 0.3 kcal/mol

* * *

reactant: C#CCC#Cc1ccc(F)cc1
product: C#CC1C=C1c1ccc(F)cc1
barrier: 68.1 ± 0.8 kcal/mol

reactant: C#CCC#Cc1ccc(F)cc1
product: C#CC=C=C=C1C=CC(F)=CC1
barrier: 79.1 ± 0.8 kcal/mol

reactant: C#CCC#Cc1ccc(F)cc1
product: C#CC1C=C(F)C=CC1=C=C=C
barrier: 94.6 ± 0.8 kcal/mol

* * *

reactant: C[Si](C)(C)C#CCOC(F)(F)F
product: C=C=C(F)[Si](C)(C)C.O=C(F)F
barrier: 64.4 ± 0.8 kcal/mol

reactant: C[Si](C)(C)C#CCOC(F)(F)F
product: C[Si]1(C)C/C1=C/COC(F)(F)F
barrier: 104.8 ± 0.9 kcal/mol

* * *

reactant: CC(=O)OC#CCC#N
product: CC(=O)C(=C=O)CC#N
barrier: 40.0 ± 0.6 kcal/mol

reactant: CC(=O)OC#CCC#N
product: C=C=O.N#CCC=C=O
barrier: 43.6 ± 0.6 kcal/mol

reactant: CC(=O)OC#CCC#N
product: CC(=O)OC=C=CC#N
barrier: 59.8 ± 0.6 kcal/mol

reactant: CC(=O)OC#CCC#N
product: C=C(O)OC#CCC#N
barrier: 78.3 ± 0.6 kcal/mol

* * *

reactant: C#CCC(C)C
product: C=C=C.C=CC
barrier: 61.2 ± 0.2 kcal/mol

reactant: C#CCC(C)C
product: C=C1CC1(C)C
barrier: 81.2 ± 2.0 kcal/mol

reactant: C#CCC(C)C
product: C#CC(C)(C)C
barrier: 117.0 ± 0.2 kcal/mol

reactant: C#CCC(C)C
product: C#CC(C)CC
barrier: 125.9 ± 0.3 kcal/mol